Computed barriers and reaction energies (electronic energies, gas phase; products apart; machine-learned potential, ±0.6 kcal/mol)

C/C(=C(\CO)[S:2][SH:3])[NH2:1]>>CC(C(CO)=[S:2])=[NH:1].[SH2:3]
broken N1–H4, S2–S3; formed S3–H4
Ea = 39.2 kcal/mol, energy change 19.9 kcal/mol

C/[C:1](N)=C(/SS)[CH2:2][OH:3]>>C[C:1](N)(C(SS)=[CH2:2])[OH:3]
broken C2–O3; formed C1–O3
Ea = 57.6 kcal/mol, energy change 1.9 kcal/mol

N/C(=C(\SS)[CH2:2][OH:3])[CH3:1]>>NC(C(SS)=[CH2:2])=[CH2:1].[OH2:3]
broken C1–H4, C2–O3; formed O3–H4
Ea = 57.8 kcal/mol, energy change 14.3 kcal/mol

C/C(N)=[C:1](/SS)[CH2:2][OH:3]>>C/C(N)=[CH:1]/SS.[CH2:2]=[O:3]
broken C1–C2, O3–H4; formed C1–H4
Ea = 64.7 kcal/mol, energy change 19.1 kcal/mol

---

CC([NH:1][SiH2]CCN)=[O:2]>>C/C(=[N:1]\[SiH2]CCN)[OH:2]
broken N1–H3; formed O2–H3
Ea = 46.7 kcal/mol, energy change 14.8 kcal/mol

CC(=O)N[SiH2][CH2:1][CH2:2][NH2:3]>>CC(=O)N[SiH2][CH:1]=[CH2:2].[NH3:3]
broken C1–H4, C2–N3; formed N3–H4
Ea = 59.8 kcal/mol, energy change 16.8 kcal/mol

CC(=O)N[SiH2:1][CH2:2]C[NH2:3]>>CC(=O)N[SiH2:1][NH:3]C[CH3:2]
broken Si1–C2, N3–H4; formed Si1–N3, C2–H4
Ea = 78.7 kcal/mol, energy change -15.4 kcal/mol

NCC[SiH2][NH:1][C:2](=O)[CH3:3]>>NCC[SiH2][N:1]=[C:2]=O.[CH4:3]
broken N1–H4, C2–C3; formed C3–H4
Ea = 86.9 kcal/mol, energy change 7.6 kcal/mol

C[C:2](=O)[NH:1][SiH2]C[CH2:3]N>>C[C:2](=O)[CH:3](N)C[SiH2][NH2:1]
broken N1–C2, C3–H4; formed N1–H4, C2–C3
Ea = 96.8 kcal/mol, energy change 11.4 kcal/mol